Computed reactions and barriers (electronic energies, gas phase; relative to separate molecules)

C#COC#[C:2]O.[O+]#C[B-](S)=[CH2:1]>>C#C[O+]=C=[C:2](O)[CH2:1][B-](S)=C=O
formed C1–C2
activation energy 33 ± 3 kJ/mol   reaction energy -81 ± 9 kJ/mol